Loss of methanol, calculated barrier and reaction energy (gas phase, no zero-point energy; products apart; closed-shell steps only)

barrier, reaction energy in kJ/mol
CNC(O)(CO)OC → C/N=C(\O)CO.CO: 220 ± 2, +53 ± 2
COC(S)CC#CN=O → CO.O=NC#CCC=S: 172 ± 3, +84 ± 3
CNC(O)(CO)OC → C/N=C(/O)CO.CO: 203 ± 2, +63 ± 2
COC1(C)C=C(C)CC1 → CC1=CCC(C)=C1.CO: 240 ± 2, +57 ± 2
CN[C@@H](CO)[C@](O)(S)OC → CNC(CO)C(=O)S.CO: 214 ± 3, +24 ± 3
CCC1(OC)CCCN1O → CCC1=[N+]([O-])CCC1.CO: 129 ± 3, +43 ± 3
C[C@@H](NO)[C@](C)(O)CO → CC(=O)C(C)NO.CO: 362 ± 3, +67 ± 3
CNBCC(C)(C)OC → CNBC=C(C)C.CO: 270 ± 3, +64 ± 3
CCN1OCC(C)(OC)S1 → C=C1CON(CC)S1.CO: 289 ± 3, +81 ± 3
CNC(O)(CO)OC → CNC(=O)CO.CO: 141 ± 2, -8 ± 2
CCN1OCC(C)(OC)S1 → CCN1OC=C(C)S1.CO: 295 ± 3, +66 ± 3
CO[C@@]1(C)OCC[C@@H]1/C=C/S → C=C1OCCC1/C=C/S.CO: 277 ± 3, +100 ± 3